Computed reactions and barriers (electronic energies, gas phase; relative to separate molecules; ±4 kJ/mol)

N/[C:2](Cl)=C(/O)[NH2:1].N1=C([CH:4]=[O:3])OO1>>N[C@:2](Cl)(C(O)=[NH:1])[C@H:4](C1=NOO1)[OH:3]
broken N1–H5; formed C2–C4, H5–O3
ΔE = -110 kJ/mol, barrier 14 kJ/mol

N/[C:1](O)=C(/Cl)[NH2:2].N1=C([CH:4]=[O:3])OO1>>N[C@@:1](O)(C(Cl)=[NH:2])[C@H:4](C1=NOO1)[OH:3]
broken N2–H5; formed C1–C4, H5–O3
ΔE = -79 kJ/mol, barrier 96 kJ/mol

N/C(O)=C(/Cl)[NH2:1].N1=C([CH:3]=[O:2])OO1>>N/C(O)=C(/Cl)[NH:1][CH:3](C1=NOO1)[OH:2]
broken N1–H4; formed N1–C3, H4–O2
ΔE = -67 kJ/mol, barrier 125 kJ/mol

N/C(Cl)=C(/O)[NH2:1].N1=C([CH:3]=[O:2])OO1>>N/C(Cl)=C(/O)[NH:1][CH:3](C1=NOO1)[OH:2]
broken N1–H4; formed N1–C3, H4–O2
ΔE = -59 kJ/mol, barrier 135 kJ/mol